Hydrogen transfer between molecules, calculated (gas phase, no zero-point energy; relative to separate molecules; products in contact; closed-shell steps only; from a machine-learned potential)

(reaction energy, barrier; kcal/mol)
N=CON.SC1=CCSS1>>NOC=[NH2+].[S-]C1=CCSS1  +4.9 ± 0.7  5.2 ± 0.7
CC(=O)C[Si](C)(C)Cl.[CH2-][S+](C)C>>C/C([O-])=C/[Si](C)(C)Cl.C[S+](C)C  -5.2 ± 0.8  10.6 ± 0.9
BrC1=NC=NC1.C=C(C)N1CP1>>Brc1cnc[n-]1.CC(C)=[N+]1CP1  +1.7 ± 0.9  20.6 ± 0.8
C=C/N=C\CF.O/C(F)=C\OP>>CC=[N+]=CCF.O/C(F)=C\O[PH-]  +19.3 ± 2.2  23.9 ± 2.2
C=C1C(=O)C1=O.SCOC1=CC1>>C=C1C(=O)C1=[OH+].[S-]COC1=CC1  +14.8 ± 2.2  28.1 ± 2.2
O=NC#CF.OC1NC=C1P>>OC1=[NH+]C=C1P.[O-]N=C=CF  -2.0 ± 2.1  30.4 ± 2.2
C1OP[C@@H]2O[C@H]12.CS/C(C)=N\N>>C1O[P-][C@@H]2O[C@H]12.CSC(C)N=[NH2+]  +26.2 ± 0.9  37.0 ± 2.2
C=CSCCF.FC1=NCNO1>>C/C=[S+]/CCF.FC1=NC[N-]O1  +41.8 ± 2.2  46.6 ± 0.8